Calculated reactions (electronic energies, gas phase; relative to separate molecules; closed-shell steps only)

reaction, barrier (kcal/mol)
CN=[N+]=[N-].CS(=O)(=O)Cl>>C/N=[N+](\Cl)N=S(C)(=O)[O-]  53.8 ± 0.7
C=P.O=S(=O)(Cl)CCc1ccccc1>>CPOS(=O)(Cl)=CCc1ccccc1  38.0 ± 1.0
C=P.O=S(=O)(Cl)CCc1ccccc1>>C=PO[SH](=O)(Cl)CCc1ccccc1  52.5 ± 1.0
C=P.N#Cc1ccc(CS(=O)(=O)Cl)cc1>>N#C[C@]12C=C[C@](CS(=O)(=O)Cl)(C=C1)CP2  24.3 ± 1.1
C=P.N#Cc1ccc(CS(=O)(=O)Cl)cc1>>C=PC(=N)c1ccc(CS(=O)(=O)Cl)cc1  38.8 ± 1.1
CCN1SC1=O.NO[C@@H]1C[C@@H]1Br>>CCN([S-])C(=O)[NH2+]O[C@@H]1C[C@@H]1Br  12.0 ± 0.8
CC[C@@]1(Cl)NC[C@]1(O)Cl>>CCC1=NCC1(O)Cl.Cl  25.7 ± 0.6
CC[C@@]1(Cl)NC[C@]1(O)Cl>>CCC1(Cl)NCC1=O.Cl  38.1 ± 0.6
CC[C@@]1(Cl)NC[C@]1(O)Cl>>CCC1(Cl)NC=C1O.Cl  59.8 ± 0.6
CC[C@@]1(Cl)NC[C@]1(O)Cl>>C=C(O)Cl.CCC(=N)Cl  74.5 ± 2.1
CC[C@@]1(Cl)NC[C@]1(O)Cl>>CCC(Cl)(NC)C(=O)Cl  77.7 ± 0.6
CC[C@@]1(Cl)NC[C@]1(O)Cl>>CCC(Cl)NCC(=O)Cl  78.3 ± 0.6
C[C@@H]1OCC[C@H]1OC[SiH3]>>C[SiH2]O[C@@H]1CCO[C@H]1C  62.2 ± 0.6
C[C@@H]1OCC[C@H]1OC[SiH3]>>CCC(OC[SiH3])C(C)=O  88.7 ± 2.1